Isomers, calculated energies in kJ/mol (electronic energies, gas phase; best shapes found; machine-learned potential, ±2 kJ/mol)

isomer,energy
C=CN/C(N)=N\C,0
C=NC(=N)C(C)N,14
C=CC(N)(N)N=C,45
C=N[C@@]1(N)N[C@H]1C,75
C=N[C-](N)/[NH+]=C\C,144

---

isomer,energy
C1CP2CC1OO2,0
OOP1CC=CC1,51
OOC1CC=PC1,123

---

isomer,energy
C/N=C/CCC(=O)OCO,0
C=N[C@@H]1CC[C@@H](OCO)O1,70
C=CC(O/C=N\C)OCO,145

---

isomer,energy
N=C1SN=CC1O,0
N#CC(O)/C=N\S,55
N#C[C@@H]1O[C@@H]1NS,99
OC1[C]NSN=C1,172

---

isomer,energy
C=C1N=C(Br)CSC1C,0
[C-]#[N+][C@@]1(CBr)CS[C@H]1C,76
C[C@@H]1SCC2=N[C@@]21CBr,139
C=CC1(CBr)N=C1CS,158
CC1SCC#[N+][C-]1CBr,189

---

isomer,energy
CC(C)=CC(=N)N,0
CC(C)CNC#N,15
CC(C)CN=C=N,31
CC(C)C1N=C1N,111
CC(C)C1NC1=N,131